Computed reactions and their energies (electronic energies, gas phase; ±0.7 kcal/mol)

{"reactant": "C=C/C=C(\\O)SSC(C)P", "reactions_kcal_mol": [{"product": "C/C=C\\C(=O)SSC(C)P", "reaction_energy": -14.3, "type": "[1,5] hydrogen shift"}]}